[1,4] shift of a group, calculated (gas phase, electronic energies; closed-shell steps only)

(barrier; kJ/mol)
- NC#CCN(C=S)OCN → NC#CC/[N+]([O-])=C/SCN: 137 ± 3
- N=C1CCCN1OP → [O-][N+]1=C(NP)CCC1: 147 ± 2
- CC(C)NC=C=O → C/C=[NH+]/C=C(\C)[O-]: 231 ± 2
- CCON(C)C=N → CC/[NH+]=C/N(C)[O-]: 237 ± 9
- C/C(=C\O)OCO → [CH2-]/[O+]=C(/C)C(O)O: 291 ± 1